Lowest calculated barriers found (gas phase, electronic energies; relative to separate molecules; products apart, ions in contact; closed-shell steps only; from a machine-learned potential)

product, reaction energy, barrier (kcal/mol)

C#CC(C)(ON)O[SiH3]
C#CC(C)=O.[NH3+][SiH2][O-]	-33.2 ± 0.6	43.4 ± 0.6
C#CC1(C)ON[SiH2]O1.[H][H]	+2.0 ± 0.6	43.8 ± 0.6
C=C=C(C)O[SiH3].N=O	+27.1 ± 0.6	45.5 ± 0.6

CN[C@]1(N)C[C@H](O)[C@@]1(O)CCl
C=C(O)C(O)CC(=[NH2+])NC.[Cl-]	-19.2 ± 0.8	34.8 ± 0.8
CN[C@]1(N)C[C@H](O)C[C@@]1(O)Cl	-17.6 ± 0.8	49.6 ± 0.8
C/N=C1\C[C@H](O)[C@@]1(O)CCl.N	+17.1 ± 0.8	61.4 ± 0.8
CN[C@@](C)(N)[C@@](O)(C=O)CCl	-3.9 ± 0.8	82.9 ± 0.8

CC(O)C1=COC1=O
CC(O)C(=C=O)C=O	-16.5 ± 0.3	3.9 ± 0.3
C#CC(C)O.O=C=O	-14.1 ± 0.3	42.5 ± 0.4
C#CC(=O)O.CC=O	+9.8 ± 0.3	72.0 ± 0.3

CCCNSC(N)=O
CCCNSC(=N)O	+13.9 ± 0.6	49.2 ± 0.6
CCC=N.NC(O)=S	+11.1 ± 0.6	57.7 ± 0.6
CCCN1SC1(N)O	+29.2 ± 0.6	61.5 ± 0.6
C[C@H]1CNS[C@@]1(N)O	+13.1 ± 0.6	85.1 ± 0.6
CC[C@H]1NS[C@@]1(N)O	+26.7 ± 0.6	93.8 ± 0.6
C=NSC(N)=O.CC	+19.1 ± 0.6	101.7 ± 0.6

CC(=O)C(N)CO
C/C(O)=C/N.C=O	+28.9 ± 0.5	41.7 ± 0.5
C/C(O)=C\N.C=O	+34.6 ± 0.5	42.6 ± 0.5
C=CN.CC(=O)O	+2.3 ± 0.5	64.2 ± 0.5
C[C@]1(O)N[C@@H]1CO	+23.6 ± 0.5	68.1 ± 0.5
C=C(O)C(N)CO	+10.7 ± 0.5	71.2 ± 0.5
C/C(O)=C(\N)CO	+12.3 ± 0.5	72.0 ± 0.5
C=O.CC(=O)CN	+23.1 ± 0.5	93.1 ± 0.5
CC=O.N=CCO	+25.8 ± 0.5	101.4 ± 2.1

C=C1OCOCC1(N)O
C=C1OCOCC1=O.N	+10.7 ± 0.6	38.4 ± 0.6
C=C1OCOCC1=N.O	+15.0 ± 0.6	57.2 ± 0.6
C=C1OCOC=C1N.O	+11.5 ± 0.7	61.7 ± 0.6
C=C1OCO[CH-]C1([NH3+])O	+64.8 ± 0.6	70.6 ± 0.6
C=COCOCC(N)=O	-3.3 ± 0.6	73.0 ± 0.6
C=O.NC1(O)CCC1=O	+17.9 ± 0.6	82.0 ± 0.6
C=C(OCOC)C(=N)O	+7.9 ± 0.6	98.3 ± 0.6

C=C1C=C(CC)C(S)OC1
C=C(/C=C(\C=S)CC)CO	+12.8 ± 0.7	40.6 ± 0.7
C=C1CO[C@H]2S[C@@]2(CC)C1	+2.2 ± 0.7	54.1 ± 0.7
CCC1=COCC(CS)=C1	+0.3 ± 0.7	54.8 ± 0.7
CCC1=C(S)OCC(C)=C1	-3.0 ± 0.7	67.7 ± 0.7
C=C(/C=C/CC)COC=S	+10.1 ± 0.7	76.8 ± 0.7
CC1=CC2(CC2)C(S)OC1	+8.2 ± 0.7	94.5 ± 0.7

C#COC(=C)CNC
C#CCNC.C=C=O	-1.4 ± 0.6	45.1 ± 0.6
C=C=CNC.C=C=O	-5.2 ± 0.6	48.5 ± 0.6
C#COC(=C)C.C=N	+13.8 ± 0.6	57.7 ± 0.6

CSC1(F)CO1.FCOC(F)Br
CS[C@](O)(F)[CH-][Br+][C@@H](F)OCF	+43.8 ± 0.8	66.9 ± 0.8

CCO[C@H](N)[C@@H](C)P
CC(P)C=N.CCO	+16.0 ± 0.6	56.0 ± 0.6
C/C(P)=C\N.CCO	+14.3 ± 0.6	58.7 ± 0.6
C=C.C[C@@H](P)[C@@H](N)O	+17.8 ± 0.6	73.1 ± 0.6
CCOC=N.CCP	+11.0 ± 0.6	98.4 ± 0.6

CC1=NC2CC(N)=C(O2)S1
C=C(N)[C@]12OC=N[C@@]1(C)S2	-17.3 ± 0.7	38.9 ± 0.8
CC1=N[C@H]2C[C@]2(N)C(=O)S1	+6.0 ± 0.7	39.8 ± 0.7
CC1=[NH+]C2CC([NH-])=C(O2)S1	+19.3 ± 0.7	66.6 ± 0.8
C=C/N=C(/C)SC([O-])=C=[NH2+]	+24.0 ± 0.7	81.9 ± 2.1
CC1=NC(C)OC(=C=N)S1	+3.8 ± 0.7	94.8 ± 0.7

O=N/C(Cl)=C\O
OC1ON=C1Cl	+0.8 ± 0.4	39.7 ± 0.5
OC=C=NOCl	+50.0 ± 0.4	65.4 ± 2.1